Computed reactions, easiest found (electronic energies, gas phase; products apart; closed-shell steps only)

Start: COP(=O)(OC)[C@@H]1C[C@@H](C)CO1
1. COP(O)(OC)=C1CC(C)CO1; Ea = 71.2 ± 0.8 kcal/mol; reaction energy 51.4 ± 0.8 kcal/mol  ([1,3] hydrogen shift)
2. COP1(O)(OC)C2CC(C)C1O2; Ea = 73.5 ± 0.9 kcal/mol; reaction energy 51.4 ± 0.8 kcal/mol
3. COP1(O)(OC)C2CC1(C)CO2; Ea = 75.9 ± 0.9 kcal/mol; reaction energy 53.2 ± 0.9 kcal/mol
4. C=C(C)CC(O)P(=O)(OC)OC; Ea = 83.9 ± 0.8 kcal/mol; reaction energy 9.1 ± 0.8 kcal/mol
5. C=O.CO[PH](=O)C1CC(C)CO1; Ea = 95.0 ± 0.8 kcal/mol; reaction energy 47.4 ± 0.8 kcal/mol  (loss of formaldehyde)
6. CO[PH]1(OC)OC2(C)COC1C2; Ea = 127.1 ± 0.9 kcal/mol; reaction energy 45.3 ± 0.8 kcal/mol

Start: C#C[C@@H]1CO[C@@H](OO)C1
1. C#C[C@@H]1CO[C@@H]([OH+][O-])C1; Ea = 51.9 ± 0.4 kcal/mol; reaction energy 42.3 ± 0.4 kcal/mol  ([1,2] hydrogen shift)
2. C#CC(=C)CC(O)OO; Ea = 84.5 ± 0.4 kcal/mol; reaction energy 6.9 ± 0.4 kcal/mol
3. C#CC(/C=C\OO)CO; Ea = 86.7 ± 0.4 kcal/mol; reaction energy 18.1 ± 0.4 kcal/mol

Start: COO[C@@H]1C[C@H](CO)CO1
1. CO.O=C1CC(CO)CO1; Ea = 41.4 ± 2.0 kcal/mol; reaction energy -63.7 ± 0.4 kcal/mol  (loss of methanol)
2. C=O.COOC1CCCO1; Ea = 95.3 ± 0.4 kcal/mol; reaction energy 18.7 ± 0.4 kcal/mol  (loss of formaldehyde)

Start: [N-]=[N+]=C[C@@H]1C[C@@H]([N+](=O)[O-])CO1
1. C=C1CC([N+](=O)[O-])CO1.N#N; Ea = 30.0 ± 0.8 kcal/mol; reaction energy -50.3 ± 0.8 kcal/mol  (loss of nitrogen)
2. O=NO.[N-]=[N+]=CC1C=CCO1; Ea = 49.2 ± 0.8 kcal/mol; reaction energy 18.9 ± 0.8 kcal/mol
3. O=NO.[N-]=[N+]=CC1CC=CO1; Ea = 52.5 ± 0.8 kcal/mol; reaction energy 16.0 ± 0.8 kcal/mol
4. N#[N+]/C=C1\CC(N([O-])O)CO1; Ea = 55.2 ± 2.1 kcal/mol; reaction energy 29.8 ± 2.1 kcal/mol  ([1,5] hydrogen shift)
5. O=[N+]([O-])[C@@H]1C[C@H]2C=NN[C@@H]1O2; Ea = 55.2 ± 0.8 kcal/mol; reaction energy -14.3 ± 0.8 kcal/mol
6. [N-]=[N+]=C[C@@H]1C[C@@H](ON=O)CO1; Ea = 62.9 ± 0.8 kcal/mol; reaction energy 2.2 ± 0.8 kcal/mol  ([1,2] shift of a group)
7. N#N.O=C[C@@H]1C[C@@H](N=O)CO1; Ea = 132.6 ± 2.2 kcal/mol; reaction energy -57.9 ± 0.8 kcal/mol  (loss of nitrogen)